Ring closure (ring of 4), calculated (electronic energies, gas phase; closed-shell steps only; from a machine-learned potential)

(barrier, reaction energy; eV)
O=C=C(N=O)C1CS1>>O=C1ON=C1C1CS1  0.37 ± 0.03  -0.61 ± 0.03
C=C(Cl)C(=C)CO>>OCC1=C(Cl)CC1  1.86 ± 0.02  0.29 ± 0.02
C=C(C)C(C)=[OH+]>>CC1=C(C)[OH+]C1  2.02 ± 0.01  1.40 ± 0.01
C/C=C(/C)C=N>>CC1=CNC1C  2.30 ± 0.02  0.81 ± 0.02
C=C(C=O)C(C)S>>CC(S)C1=COC1  2.49 ± 0.02  1.22 ± 0.02
C=C1N=C(Cl)CCC1=O>>ClC1=NC2=C(CC1)OC2  2.65 ± 0.03  1.65 ± 0.03